[1,3] hydrogen shift, calculated barrier and reaction energy (electronic energies, gas phase; closed-shell steps only; from a machine-learned potential, ±0.6 kcal/mol)

(barrier, reaction energy; kcal/mol)
N#C/N=C(\Cl)C1CN1>>N#CN/C(Cl)=C1\CN1  76.9  21.3
O=C1CC[Si](S)(Br)N1>>OC1=N[Si](S)(Br)CC1  47.9  13.0
CC1(F)CCN=C1O>>CC1(F)CCNC1=O  41.6  -11.7
CNC1=CCC[C@]2(C)O[C@@H]12>>C/N=C1/CCC[C@]2(C)O[C@@H]12  58.0  -9.4
CC(=S)C1(C)CCCC1=S>>C=C(S)C1(C)CCCC1=S  59.0  4.2
C/C=C/NCCPN>>CC/C=N/CCPN  67.4  -2.6